Easiest reactions found, calculated (gas phase, no zero-point energy; products apart; ±0.02 eV)

# NCC(F)=C=C=O
  NCC#CC(=O)F   barrier 2.19 eV   ΔE -0.31 eV  ([1,3] shift of a group)
  NC(=O)C1=C(F)C1   barrier 2.60 eV   ΔE +0.41 eV
  O=C=CC1(F)CN1   barrier 2.64 eV   ΔE +0.11 eV
  OC1=C=C(F)CN1   barrier 2.72 eV   ΔE +0.40 eV
  F.NC=C=C=C=O   barrier 2.98 eV   ΔE +1.05 eV  (loss of hydrogen fluoride)
  C=N.O=CC#CF   barrier 3.18 eV   ΔE +2.22 eV
  O=C1C=C(F)CN1   barrier 3.19 eV   ΔE -1.84 eV